Addition: 25 computed examples (gas phase, no zero-point energy; relative to separate molecules; closed-shell steps only)

reaction energy, barrier in kcal/mol
CC(=O)C1=CC1.O=CO | CC(O)(OC=O)C1=CC1 | -7.5 ± 0.4 | 11.9 ± 0.4
C=P.OC1=CC1 | CPC1C=C1O | -29.6 ± 0.4 | 12.5 ± 0.5
BO.O=C(O)C1=CC1 | OBOC(O)C1=CC1 | -35.9 ± 0.6 | 16.6 ± 0.6
Br.Clc1ccc(C2=CC2)cc1 | Clc1ccc(C2(Br)CC2)cc1 | -39.9 ± 0.8 | 17.3 ± 2.2
CC(=O)O.FC1=CC1 | CC(=O)OC1(F)CC1 | -46.0 ± 0.6 | 18.6 ± 0.6
C=P.OCCC1=CC1 | C=PC1(CCO)CC1 | -51.9 ± 0.6 | 19.5 ± 0.6
CC(=O)O.CP(C)C1=CC1 | CC(=O)O[C@H]1C[C@@H]1P(C)C | -36.5 ± 0.7 | 24.5 ± 0.7
COCC1=CC1.O=CO | COC[C@H]1C[C@@H]1OC=O | -38.8 ± 0.4 | 27.1 ± 0.4
Br.CC(=O)C1=CC1 | CC(=O)C1(Br)CC1 | -46.0 ± 0.5 | 27.9 ± 2.1
C#N.COC(=O)C1=CC1 | COC(=O)C1(C=N)C=C1 | -14.0 ± 0.6 | 29.1 ± 0.6
C1=CC1.C=C/C=C\OC | C=C=CC(OC)C1CC1 | -36.4 ± 0.4 | 34.3 ± 0.4
CCC1=CC1.N | CC[C-]1CC1[NH3+] | 34.3 ± 0.4 | 37.5 ± 0.4
CNC(=S)CCl.OC(=S)Br | CN/C(=C\Cl)SSC(O)Br | 0.0 ± 0.7 | 37.8 ± 0.7
CP(C)C1=CC1.[SiH4] | CP(C)[C@H]1C[C@@H]1[SiH3] | -54.6 ± 0.5 | 41.7 ± 0.5
C1=C(C2CC2)C1.C=[N+](C)[O-] | CN(O)CC1(C2=CC2)CC1 | -20.1 ± 0.7 | 42.0 ± 0.7
C=CC=C.N#CCC1=CC1 | C=CCCN=C=CC1=CC1 | 4.6 ± 0.7 | 43.9 ± 0.7
COCC1=CC1.NO | COC[C@H]1C[C@@H]1ON | -40.6 ± 0.6 | 45.1 ± 0.6
CSC1=CC1.NO | CS[C@H]1C[C@@H]1NO | -42.4 ± 0.5 | 46.0 ± 2.1
C=CO.OB(O)C1=CC1 | CC(O)OB(O)C1=CC1 | -18.8 ± 0.6 | 48.1 ± 0.7
CCO.NC1=CC1 | CCO[C@H]1C[C@@H]1N | -35.9 ± 0.5 | 50.5 ± 0.5
C=C(C)P(C)Cl.N#COC(N)F | C[C@H](CN[C@@H](F)OC#N)P(C)Cl | -14.8 ± 0.8 | 56.8 ± 0.8
C1=C(Cc2ccccc2)C1.F | FC1(CC2=CC2)C=CC=CC1 | 18.7 ± 0.8 | 59.1 ± 0.8
CS.FC(F)(F)c1ccc(C2=CC2)cc1 | CS[C@H]1C=C(C(F)(F)F)C=C[C@@H]1C1=CC1 | 14.0 ± 1.1 | 64.2 ± 1.1
C1=C(C2CCC2)C1.c1ccoc1 | C1=C[C@H]([C@@H]2C[C@H](C3=CC3)C2)OC1 | -6.3 ± 0.5 | 68.9 ± 0.5
C1=C(C2CCC2)C1.CCO | CC(O)C1(C2CCC2)CC1 | -49.9 ± 0.4 | 74.3 ± 0.5